Calculated reactions, lowest barriers found (gas phase, electronic energies; relative to separate molecules; products apart, ions in contact; closed-shell steps only)

reaction, barrier, reaction energy (kJ/mol)
CCCOCC1(F)CC1>>C/C=C(/F)COCCC,299 ± 9,-32 ± 3
CCCOCC1(F)CC1>>CCCOC=C1CC1.F,299 ± 3,82 ± 3
CCCOCC1(F)CC1>>C=CC(F)COCCC,305 ± 3,-22 ± 3
CCCOCC1(F)CC1>>CCCO/C=C(\F)CC,309 ± 9,-35 ± 3
CCCOCC1(F)CC1>>CCC.O=CC1(F)CC1,375 ± 3,13 ± 3
CCCOCC1(F)CC1>>C=C.COCC1(F)CC1,377 ± 3,121 ± 3
CCc1nc(=O)os1.SC1=C2SC12>>CC[C@@]1([C@@]23S[C@@H]2C3=S)NC(=O)OS1,22 ± 4,-170 ± 4
C=C(OC)C(C)/C(C)=N\S>>C.C=C(/C=C(/C)N=S)OC,333 ± 3,162 ± 9
C=C(OC)C(C)/C(C)=N\S>>C#CC(C)/C(C)=N\S.CO,338 ± 3,150 ± 3
C=C(OC)C(C)/C(C)=N\S>>C#COC.C/C=C(\C)NS,368 ± 3,246 ± 3
N#CC1(Cl)COC1(F)F>>C=C(Cl)C#N.O=C(F)F,227 ± 3,-21 ± 3
N#CC1(Cl)COC1(F)F>>N#CC1(CCl)OC1(F)F,261 ± 3,31 ± 3
N#CC1(Cl)COC1(F)F>>C=O.N#CC(Cl)=C(F)F,283 ± 3,115 ± 3
N#CC1(Cl)COC1(F)F>>Cl.N#CC1=COC1(F)F,313 ± 9,83 ± 3
N#CC1(Cl)COC1(F)F>>N#CC1(C(F)(F)Cl)CO1,318 ± 3,52 ± 3
C=C(O)C=S.NC1=NC=C=C1>>C=C([O-])C=S.[NH2+]=C1C=CC=N1,3 ± 9,-110 ± 9
C=C(O)C=S.NC1=NC=C=C1>>[NH2+]=C1C=C(C/C(O)=C\[S-])C=N1,4 ± 9,-272 ± 9
C=C(O)C=S.NC1=NC=C=C1>>C=C(O)C=S.N=C1C=CC=N1,226 ± 9,-244 ± 9
CC1C=C1CS>>C[C@@H]1C[C@@]12CS2,223 ± 2,-87 ± 2
CC1C=C1CS>>C[C@@H]1C[C@]12CS2,226 ± 2,-86 ± 2
CC1C=C1CS>>C.SC=C1C=C1,377 ± 2,102 ± 2
C/C=C/S[SiH3]>>CC([SiH3])C=S,166 ± 2,54 ± 1
C/C=C/S[SiH3]>>CC1=CS[SiH2]1.[H][H],321 ± 2,94 ± 1
CC1(C)C=C2BN2C1O>>CC1(C)C=NC(BO)=C1,118 ± 3,-269 ± 3
CC1(C)C=C2BN2C1O>>CC(C)(C=O)CC1=NB1,135 ± 3,-65 ± 3
CC1(C)C=C2BN2C1O>>BC1=CC(C)(C)C(O)=N1,213 ± 3,-98 ± 3
CC1(C)C=C2BN2C1O>>CC1(C)C=C=BNC1O,348 ± 9,88 ± 3